COCF with 5 partners: lowest computed barriers found (gas phase, electronic energies; reactants and products apart; closed-shell steps only)

barrier and reaction energy in kcal/mol
diazomethane → N#N.[CH2-][O+](C)CF   30.6 ± 0.5   23.6 ± 0.5
borane → BF.COC   18.8 ± 0.4   -46.6 ± 0.3
1,3-butadiene → C/C=C\CCOCF   55.9 ± 2.1   -22.3 ± 0.6
phosphaethene → CPCOCF   45.1 ± 0.4   -27.7 ± 0.4
methyl vinyl ether → CCC(OC)OCF   79.5 ± 0.6   -29.6 ± 0.6